Loss of water, calculated barrier and reaction energy (gas phase, no zero-point energy; products apart; closed-shell steps only; from a machine-learned potential)

(barrier, reaction energy; kcal/mol)
- O=CC1=CC(NO)C1=O → N=C1C=C(C=O)C1=O.O: 58.0 ± 0.6, -28.3 ± 0.6
- CCCC(C)(/C=N/O)OC → CCCC(C)(C#N)OC.O: 58.9 ± 0.7, -31.5 ± 0.7
- OO[C@@H]1C[C@@H](O)C[C@@H]1O → O.OO[C@@H]1CC=C[C@@H]1O: 67.5 ± 0.4, +14.6 ± 0.4
- C=C(C)C(N)(O)CO → C=C(C)C(=N)CO.O: 55.7 ± 0.6, +10.3 ± 0.6
- CC1(O)C=C(S)SCC1 → CC1=CCSC(S)=C1.O: 65.4 ± 0.6, +10.8 ± 0.6
- CCCC(O)(O)C(C)C → CCCC(=O)C(C)C.O: 44.7 ± 0.4, +7.0 ± 0.4
- CCC(=O)C(=C=C(C)O)NO → C=C=C=C(NO)C(=O)CC.O: 79.7 ± 0.8, +23.1 ± 0.8
- CN(O)C(=O)CF → C=NC(=O)CF.O: 70.2 ± 0.5, -13.4 ± 0.5
- C=C(F)C(=O)[C@@H]1C[C@@H]1O → C=C(F)C(=O)C1C=C1.O: 76.3 ± 0.6, +40.0 ± 0.6
- COC(=O)OC(SC)=C(O)O → COC(=O)OC(=C=O)SC.O: 47.9 ± 0.8, +21.2 ± 0.8
- C[C@@H](S)[C@@](C)(O)[SiH2]N → C/C(=[SiH]\N)C(C)S.O: 72.5 ± 0.6, +30.9 ± 0.6
- CO[C@@](C)(CN=O)[C@@H](N)O → COC(C)(C=N)CN=O.O: 63.8 ± 0.7, +15.9 ± 0.7
- CO/C=C(\C)CC(O)=C=O → CO/C=C(\C)C=C=C=O.O: 74.9 ± 0.4, +8.5 ± 0.4